Calculated start, saddle point and product (gas phase, electronic energies; ±0.5 kcal/mol)

BC(N)=C=C(C)N → BC([NH3+])=C=C(C)[NH-] ([1,5] hydrogen shift)

Start (Å)
B -1.201 1.759 1.299
C -0.940 1.175 -0.096
N -1.594 1.712 -1.224
C -0.070 0.171 -0.183
C 0.835 -0.777 -0.094
C 0.483 -2.213 0.167
N 2.223 -0.529 -0.170
H -0.559 1.374 2.220
H -2.058 2.578 1.454
H -2.491 2.113 -1.010
H -1.642 1.089 -2.015
H 0.868 -2.848 -0.633
H 0.937 -2.540 1.101
H -0.592 -2.344 0.225
H 2.437 0.397 -0.504
H 2.708 -1.221 -0.721

Saddle point (Å), 39.2 kcal/mol above the start
B -1.688 1.752 1.398
C -0.788 0.915 0.517
N -0.419 1.424 -0.862
C -0.189 -0.250 0.875
C 0.687 -0.927 -0.018
C 0.713 -2.420 -0.061
N 1.499 -0.162 -0.720
H -1.871 1.421 2.523
H -2.216 2.736 0.962
H -0.386 2.434 -0.856
H -1.086 1.141 -1.573
H 1.073 -2.784 -1.022
H 1.360 -2.801 0.728
H -0.287 -2.806 0.134
H 0.699 0.853 -0.992
H 2.244 -0.629 -1.220

Product (Å), 35.3 kcal/mol from the start
B -1.692 1.698 1.416
C -0.727 0.889 0.593
N -0.460 1.445 -0.856
C -0.047 -0.225 0.925
C 0.815 -0.895 -0.015
C 0.697 -2.391 -0.093
N 1.695 -0.202 -0.680
H -1.885 1.405 2.548
H -2.272 2.627 0.921
H -0.494 2.457 -0.861
H -1.126 1.094 -1.536
H 1.102 -2.768 -1.031
H 1.238 -2.842 0.739
H -0.345 -2.691 0.007
H 0.500 1.100 -1.085
H 2.346 -0.805 -1.177

Bond lengths, start to saddle to product (Å; atoms in order): N7–H15 1.01, 1.32, 1.81; N3–H15 4.30, 1.26, 1.05